Calculated relative energies of isomers, kcal/mol (gas phase, electronic energies; best shapes found; ±0.6 kcal/mol)

C/C(=C/C(=O)F)C(C)N  0.0
C=CC(C)(N)CC(=O)F  2.3
C[C@H]1OC(F)=C[C@]1(C)N  14.4
C[C@H]1O[C@@H](F)[C@@H]2N[C@]12C  20.1
C[C@H]1OC(F)=[C-][C@]1(C)[NH3+]  79.9